Computed reactions and their energies (gas phase, electronic energies; products apart; closed-shell steps only)

Reactions of C1C[C@H]([C@H]2CO2)O1

| product | reaction energy (kcal/mol) |
|---|---|
| O=CCC1CCO1 | -21.7 ± 0.3 |
| C=CC1CO1.C=O | +11.8 ± 0.3 |
| OC/C=C1\CCO1 | -14.2 ± 0.3 |

Reactions of FC(F)(F)c1ccc(C2CCO2)cc1

| product | reaction energy (kcal/mol) |
|---|---|
| C=Cc1ccc(C(F)(F)F)cc1.C=O | +9.5 ± 1.0 |
| C=C.O=Cc1ccc(C(F)(F)F)cc1 | +4.8 ± 1.0 |
| OC/C=C/c1ccc(C(F)(F)F)cc1 | -10.5 ± 1.0 |